Calculated relative energies of isomers, kcal/mol (gas phase, electronic energies; best shapes found)

CC1C=NC[SiH2]1  0.0
C=C[SiH2]/C=N/C  20.2 ± 0.4
C=N[C@@H]1[SiH2][C@@H]1C  34.6 ± 0.4

C=C(CCO)/N=C/N  0.0
C=C(CCO)/N=C\N  2.7 ± 0.6
C=C1CCON1CN  38.5 ± 0.6

C=C(C)N(C)C=O  0.0
CN/C(C)=C\C=O  1.0 ± 0.5
C/N=C(C)/C=C\O  6.5 ± 0.5
C/N=C(\C)CC=O  11.9 ± 0.5
C/N=C(C)\C=C\O  16.2 ± 0.5
C/N=C(C)/C=C/O  16.6 ± 0.5
CC1=CC(O)N1C  31.4 ± 0.5

CC/N=N/C(C)=C/Br  0.0
CC/N=N/C(C)=C\Br  2.0 ± 0.6
CCN1N=C(C)C1Br  6.3 ± 0.6
CC1=CN(C(C)Br)N1  13.2 ± 0.6

C=C1C(=N)CC(=S)C1(C)N  0.0
C=CC1(N)CC(=N)C(=S)C1  2.7 ± 0.7
C=C=C(N)CC(=S)C(C)=N  29.5 ± 0.7
C=C=C1CC(C(C)=N)SN1  33.8 ± 0.7
C=C=C([NH-])CC(=S)C(C)=[NH2+]  55.7 ± 2.1

CC(=O)C#CC(C)C  0.0
CC1=C(C(C)C)C1=O  7.0 ± 0.3
CC(C)=C=C=C(C)O  14.3 ± 0.3
CC(O)=C=C1CC1C  28.3 ± 0.3